Partners for O=C(O)COC(F)(F)F: lowest calculated barriers found (gas phase, no zero-point energy; reactants and products apart; ±0.8 kcal/mol)

| partner | products | barrier (kcal/mol) | reaction energy (kcal/mol) |
|---|---|---|---|
| acetic acid | CC(O)(O)OC(=O)COC(F)(F)F | 12.2 | 1.5 |
| phosphaethene | CPOC(=O)COC(F)(F)F | 13.4 | -33.7 |
| methylborane | CBOC(=O)COC(F)(F)F.[H][H] | 17.3 | -24.5 |
| hydrogen cyanide | N=COC(=O)COC(F)(F)F | 22.9 | -3.0 |
| hydrogen chloride | OC(O)(Cl)COC(F)(F)F | 28.4 | 2.3 |
| hydrogen bromide | O.O=C(Br)COC(F)(F)F | 30.1 | 8.6 |
| ammonia | NC(O)(O)COC(F)(F)F | 35.2 | -1.5 |
| methanol | COC(O)(O)COC(F)(F)F | 36.1 | -4.6 |
| ethanol | CCOC(=O)COC(F)(F)F.O | 39.7 | -4.8 |
| hydrogen sulfide | OC(O)(S)COC(F)(F)F | 41.1 | 2.9 |
| water | OC(O)(O)COC(F)(F)F | 41.7 | -1.2 |
| methanethiol | CSC(=O)COC(F)(F)F.O | 42.0 | 0.1 |
| phenol | O=C(COC(F)(F)F)OC1C=C(O)C=CC1 | 43.0 | 15.5 |